Computed reactant, transition state and product (electronic energies, gas phase; machine-learned potential, ±0.5 kcal/mol)

C=CC(OC)/C(C=O)=C/C → C/C=C(C=O)/C=C/C.C=O (loss of formaldehyde)

22
reactant, positions in Å
C 0.680 1.848 1.943
C -0.073 1.374 0.953
C -0.230 -0.082 0.647
O -1.605 -0.459 0.694
C -2.109 -0.523 2.012
C 0.248 -0.493 -0.725
C -0.044 -1.913 -1.037
O -0.054 -2.410 -2.142
C 0.923 0.329 -1.543
C 1.477 0.018 -2.893
H 1.246 1.185 2.584
H 0.758 2.908 2.133
H -0.644 2.047 0.324
H 0.317 -0.665 1.402
H -2.038 0.442 2.518
H -3.152 -0.816 1.935
H -1.566 -1.270 2.601
H -0.260 -2.535 -0.150
H 1.108 1.335 -1.180
H 0.850 0.474 -3.660
H 1.515 -1.047 -3.091
H 2.470 0.455 -2.992

22
transition state, 46 kcal/mol above the reactant
C -0.157 1.488 2.323
C 0.116 1.265 0.971
C 0.370 -0.040 0.589
O -1.438 -0.756 0.903
C -1.941 -0.411 2.050
C 0.528 -0.479 -0.807
C 0.200 -1.909 -1.045
O -0.050 -2.402 -2.122
C 1.013 0.348 -1.750
C 1.276 0.044 -3.186
H 0.410 0.936 3.064
H -0.509 2.458 2.650
H -0.257 1.959 0.230
H 0.777 -0.709 1.341
H -1.306 0.662 2.435
H -2.941 0.029 2.021
H -1.754 -1.072 2.905
H 0.196 -2.528 -0.133
H 1.272 1.351 -1.425
H 0.558 0.582 -3.809
H 1.184 -1.013 -3.409
H 2.267 0.403 -3.464

22
product, +4 kcal/mol relative to the reactant
C -0.039 1.455 2.604
C 0.038 1.140 1.145
C 0.474 -0.022 0.645
O -2.012 -2.346 1.150
C -2.311 -1.278 1.620
C 0.590 -0.333 -0.788
C 0.304 -1.745 -1.154
O 0.059 -2.143 -2.272
C 0.999 0.586 -1.686
C 1.169 0.415 -3.158
H 0.302 0.615 3.207
H 0.576 2.321 2.847
H -0.287 1.914 0.457
H 0.744 -0.818 1.335
H -1.061 1.702 2.899
H -2.956 -0.567 1.081
H -1.954 -0.963 2.613
H 0.322 -2.450 -0.306
H 1.255 1.562 -1.287
H 0.280 0.771 -3.682
H 1.307 -0.623 -3.436
H 2.011 1.013 -3.506

Bond lengths, start to saddle to product (Å; atoms in order): C3–O4 1.43, 1.97, 3.44; C5–H15 1.09, 1.31, 3.48; C1–H15 3.11, 1.42, 1.09